Calculated reactions, lowest barriers found (gas phase, no zero-point energy; reactants and products apart; closed-shell steps only; from a machine-learned potential)

C[C@@H]1CC(O)C[C@H]1C

| product | barrier (kcal/mol) | reaction energy (kcal/mol) |
|---|---|---|
| CC(C)C(C)CC=O | 83.5 ± 0.3 | 7.5 ± 0.3 |
| C[C@@H]1CC(=O)C[C@H]1C.[H][H] | 89.1 ± 0.4 | 18.4 ± 0.3 |
| C[C@H]1[C@H](C)CC[C@@H]1O | 96.9 ± 0.3 | 0.7 ± 0.3 |

C=C1C=NCCC1C

| product | barrier (kcal/mol) | reaction energy (kcal/mol) |
|---|---|---|
| CC1=CN=CCC1C | 64.5 ± 0.6 | -1.4 ± 0.6 |
| C=C1[CH-][NH+]=CCC1C | 67.2 ± 0.6 | 25.8 ± 0.6 |
| C[C@@H]1CC=N[C@@H]2C[C@H]12 | 73.5 ± 2.1 | 9.4 ± 0.6 |

BNC(=O)OC.CC(=S)/C=N\Cl

| product | barrier (kcal/mol) | reaction energy (kcal/mol) |
|---|---|---|
| COC(=O)NBN(Cl)CC(C)=S | 17.0 ± 0.8 | -50.7 ± 0.8 |
| B/N=C(\OC)OC(C)(S)/C=N\Cl | 27.0 ± 0.8 | 15.1 ± 0.8 |
| BNC(O)(OC)SC(=C)/C=N\Cl | 37.7 ± 0.8 | 12.9 ± 0.8 |
| BN(C(=O)OC)C(NCl)C(C)=S | 53.2 ± 0.9 | -9.8 ± 0.8 |

CSC1=C(Cl)CC1=N

| product | barrier (kcal/mol) | reaction energy (kcal/mol) |
|---|---|---|
| C=C(Cl)C(=C=N)SC | 32.6 ± 0.6 | 4.3 ± 0.6 |
| CS/C=C(\Cl)CC#N | 75.9 ± 0.6 | -19.1 ± 0.6 |
| CS/C(C#N)=C(/C)Cl | 79.9 ± 0.6 | -21.4 ± 0.6 |
| CSC1=C(Cl)C=C1N | 97.4 ± 0.6 | 34.6 ± 0.6 |

CC1CN(C)C1(F)F

| product | barrier (kcal/mol) | reaction energy (kcal/mol) |
|---|---|---|
| C=NC(F)(F)C(C)C | 67.4 ± 2.1 | -7.1 ± 0.6 |
| C=CC.CN=C(F)F | 67.5 ± 2.1 | 20.9 ± 0.6 |
| C=NC.CC=C(F)F | 69.1 ± 2.1 | 31.0 ± 0.6 |
| C=C(C)C(F)(F)NC | 77.9 ± 2.1 | -4.5 ± 0.6 |

C=C(C)C(=O)N(C)NCS

| product | barrier (kcal/mol) | reaction energy (kcal/mol) |
|---|---|---|
| C=C(C)C1(O)SCNN1C | 29.3 ± 0.7 | 4.5 ± 0.7 |
| C=NN(C)C(=O)C(=C)C.S | 49.0 ± 0.7 | 13.2 ± 0.7 |
| C=[N+](NCS)C([O-])=C(C)C | 55.2 ± 0.7 | 38.1 ± 0.7 |
| C=C(C)/C(O)=N\C.N=CS | 56.0 ± 0.7 | 3.9 ± 0.7 |

C#CC(C)N1OS1

| product | barrier (kcal/mol) | reaction energy (kcal/mol) |
|---|---|---|
| C#CC(C)N=S=O | 19.5 ± 2.1 | -58.2 ± 0.5 |
| C#CC(C)[N+](=O)[S-] | 25.7 ± 2.1 | -26.1 ± 0.5 |

COCC1OP1.O=C1CCPC1

| product | barrier (kcal/mol) | reaction energy (kcal/mol) |
|---|---|---|
| COC[C@@H]1OP1[C@@]1(O)CCPC1 | 33.9 ± 0.9 | -16.3 ± 0.8 |
| COCC1OP1CPCCC=O | 69.5 ± 0.8 | -6.5 ± 0.8 |